Isomers by computed energy, kcal/mol (gas phase, electronic energies; best shapes found)

CCCCC1CS1 < CCCC1CSC1 < CC/C=C/CSC
0, 2 ± 1, 4 ± 1

C/N=C1\CC(=N)OC1(C)O < C=C1NCOC1(C)OC=N < C=NC(=C)C(C)(O)OC=N < C=N[C@@]1(C)O[C@]1(C)OC=N < C=C([N-]C)C(C)(O)OC#[NH+]
0, 19 ± 1, 22 ± 1, 32 ± 1, 87 ± 2